Substituent effects on [R]CC(=O)C(=O)CO ([1,3] hydrogen shift), computed (gas phase, electronic energies; closed-shell steps only; lowest routes found)

R = acetamido: CC(=O)NCC(=O)C(=O)CO → CC(=O)NCC(=O)/C(O)=C\O

barrier, kJ/mol
CC(C)(C)CC(=O)C(=O)CO → CC(C)(C)CC(=O)/C(O)=C\O: 296 ± 2
CC(=O)C(=O)CO → CC(=O)/C(O)=C\O: 297 ± 1
C=CCC(=O)C(=O)CO → C=CCC(=O)/C(O)=C\O: 297 ± 2
CC(=O)NCC(=O)C(=O)CO → CC(=O)NCC(=O)/C(O)=C\O: 298 ± 3
O=C(CO)C(=O)CCCO → O=C(CCCO)/C(O)=C\O: 308 ± 2
C[Si](C)(C)CC(=O)C(=O)CO → C[Si](C)(C)CC(=O)/C(O)=C\O: 309 ± 3